[3,3] sigmatropic shift, calculated (gas phase, electronic energies; closed-shell steps only; machine-learned potential, ±3 kJ/mol)

reaction energy in kJ/mol
C=CC(C#CN)OC(=C)N | C=CC=C=C(N)CC(N)=O | -183
C=CSCC#CC | C=C=C(C)CC=S | -12
C=C(CC)N1C(=C)C1=S | CCC1=NC(=C=S)CC1 | -160
C=C(Cl)CO/C=N/C | C=C(Cl)CN(C)C=O | -74
C#COC(=C=O)OCOO | O=C=COC#COCOO | 31
C=NC(OCC=N)C(C)=C=N | CC#CNC/N=C/OCC=N | 15
C=C(N)C1(ON)CC=C(C)S1 | CC(=S)C1CC(N)=C(ON)C1 | 9
C=C1CN=C(N)NN1 | N=C1CN(C(=N)N)C1 | -22
N=CCC1C=C1 | C=CNC1C=C1 | 19
C=C(N)C1(C)CN=CO1 | CC1=C(N)CN(C=O)C1 | -52
N=CC1CNOC(=O)O1 | O=C1ON/C=C\CNO1 | 191
O=CC1(Cl)CN=CN1 | C=NC1NC(Cl)=CO1 | 114